Calculated reactions (electronic energies, gas phase; closed-shell steps only; ±0.6 kcal/mol)

# CCCS/C=C(/C)O

| product | barrier (kcal/mol) | kind |
|---|---|---|
| C=CC.CC(O)C=S | 60.2 | loss of propene |
| CC(=O)C=S.CCC | 63.0 |  |
| C.CCCSC=C=O | 96.6 | loss of methane |